Easiest reactions found, calculated (electronic energies, gas phase; reactants and products apart; closed-shell steps only)

**CC=C=NC=N.CCC1=CSS1**
  C/C=C(\[N-]C=N)C1S[S+]=C1CC   activation energy 26.8 ± 0.9 kcal/mol, energy change 15.7 ± 2.2 kcal/mol

**C/C(S)=C\P.O=C1CC=C1Cl**
  CC(=S)[C@@H](P)[C@@]1(Cl)CCC1=O   activation energy 20.6 ± 0.8 kcal/mol, energy change -28.6 ± 0.8 kcal/mol
  C[C@@](S)(C=P)[C@H]1CC(=O)[C@@H]1Cl   activation energy 26.4 ± 0.8 kcal/mol, energy change -22.9 ± 0.8 kcal/mol
  C[C@@](S)(C=P)[C@@]1(O)CC=C1Cl   activation energy 28.4 ± 0.8 kcal/mol, energy change -9.7 ± 0.8 kcal/mol
  C[C@@](S)(C=P)[C@@H]1CC(=O)[C@H]1Cl   activation energy 30.5 ± 0.8 kcal/mol, energy change -23.0 ± 0.8 kcal/mol
  C/C(=C\P)SC1CC(O)=C1Cl   activation energy 47.3 ± 0.8 kcal/mol, energy change -12.0 ± 0.8 kcal/mol
  C[C@@]1(S)[C@@H](P)OC2=C(Cl)[C@@H]1C2   activation energy 51.8 ± 0.8 kcal/mol, energy change 39.5 ± 0.8 kcal/mol

**NCCC(=S)NO**
  NCC/C(S)=N\O   activation energy 36.7 ± 0.5 kcal/mol, energy change 9.6 ± 0.5 kcal/mol
  C=C(S)NO.C=N   activation energy 55.1 ± 0.5 kcal/mol, energy change 44.5 ± 0.5 kcal/mol
  ONC1(S)CCN1   activation energy 58.2 ± 0.5 kcal/mol, energy change 26.8 ± 0.5 kcal/mol
  [NH3+]C/C=C(/[S-])NO   activation energy 63.9 ± 0.5 kcal/mol, energy change 40.8 ± 0.5 kcal/mol
  NC/C=C(\S)NO   activation energy 67.7 ± 0.5 kcal/mol, energy change 23.0 ± 0.5 kcal/mol
  ONC1CCNS1   activation energy 93.3 ± 0.5 kcal/mol, energy change 16.0 ± 0.5 kcal/mol
  C=N.CC(=S)NO   activation energy 106.9 ± 0.5 kcal/mol, energy change 25.9 ± 0.5 kcal/mol

**CC(=S)C1NS1**
  CC(=S)/C=[NH+]/[S-]   activation energy 25.5 ± 2.1 kcal/mol, energy change -7.9 ± 0.4 kcal/mol
  CC1(C=N)SS1   activation energy 47.6 ± 2.0 kcal/mol, energy change -20.6 ± 0.4 kcal/mol
  CC(=S)C(=N)S   activation energy 49.4 ± 2.0 kcal/mol, energy change -19.6 ± 0.4 kcal/mol
  C/C(S)=C1\NS1   activation energy 63.5 ± 0.4 kcal/mol, energy change 12.5 ± 0.4 kcal/mol

**O=C(CC(F)(F)F)NO**
  O/N=C(/O)CC(F)(F)F   activation energy 46.0 ± 0.6 kcal/mol, energy change 5.1 ± 0.6 kcal/mol
  F.O=C(C=C(F)F)NO   activation energy 73.0 ± 0.6 kcal/mol, energy change 29.8 ± 0.6 kcal/mol
  C=C(F)F.O=C(F)NO   activation energy 79.2 ± 0.6 kcal/mol, energy change 33.3 ± 0.6 kcal/mol
  CC(F)(F)F.O=C=NO   activation energy 82.3 ± 0.6 kcal/mol, energy change 24.0 ± 0.6 kcal/mol

**CB(O)OC#N.CCNC(=O)F**
  CCNC(O)(F)OB(C)OC#N   activation energy 32.3 ± 0.9 kcal/mol, energy change 7.7 ± 0.8 kcal/mol
  CC/N=C(/F)OC(=N)OB(C)O   activation energy 42.9 ± 0.8 kcal/mol, energy change 7.3 ± 0.8 kcal/mol
  CCNC(=O)/N=C(\F)OB(C)O   activation energy 50.4 ± 0.8 kcal/mol, energy change -20.4 ± 0.9 kcal/mol
  CB(O)OC(=N)CCNC(=O)F   activation energy 77.5 ± 0.8 kcal/mol, energy change -29.5 ± 0.9 kcal/mol